Calculated reactions (electronic energies, gas phase; relative to separate molecules; from a machine-learned potential, ±3 kJ/mol)

Start: C=C(C)/C=N/C(=O)CC(=O)O

| product | barrier (kJ/mol) | kind |
|---|---|---|
| C=C(C)/C=N/C(=C)O.O=C=O | 124 | loss of carbon dioxide |
| C=C(C)C1NC(=O)C=C(O)O1 | 240 |  |
| C=C(C)/C=N/C(=O)C=C(O)O | 287 | [1,3] hydrogen shift |
| C=C(C)/C=N/C(C)=O.O=C=O | 312 | loss of carbon dioxide |
| CC1=C=NC(=O)CC(O)(O)C1 | 404 |  |

* * *

Start: C/C=C1/[C@@H](CN)[C@@]1(C)S

| product | barrier (kJ/mol) | kind |
|---|---|---|
| CC/C(=C\CN)C(C)=S | 206 |  |
| C/C=C(/CCN)C(C)=S | 227 |  |

* * *

Start: Brc1ccccc1.C=[O+][O-]

| product | barrier (kJ/mol) | kind |
|---|---|---|
| BrC1=CC=C[C@@H]2OOC[C@H]12 | 26 | cycloaddition |
| BrC1=CC=C[C@@H]2COO[C@H]12 | 32 | [3+2] cycloaddition |
| BrC1=C[C@@H]2COO[C@@H]2C=C1 | 34 | [3+2] cycloaddition |
| Br[C@@]12C=CC=C[C@@H]1OOC2 | 38 | [3+2] cycloaddition |
| Br[C@@]12C=CC=C[C@@H]1COO2 | 41 | [3+2] cycloaddition |

* * *

Start: O=C(O)C/C=N/C(=O)CCCl

| product | barrier (kJ/mol) | kind |
|---|---|---|
| C=CNC(=O)CCCl.O=C=O | 83 | loss of carbon dioxide |
| C=CCl.O=C=NCCC(=O)O | 232 |  |
| O=C(O)/C=C\NC(=O)CCCl | 250 | [1,3] hydrogen shift |
| C=CC(=O)/N=C/CC(=O)O.Cl | 253 | loss of hydrogen chloride |
| O=C(O)C/C=N/C(O)=C/CCl | 292 | [1,3] hydrogen shift |